Computed reactions, easiest found (gas phase, no zero-point energy; relative to separate molecules; products apart, ions in contact; closed-shell steps only)

# C=COC.c1csc(C2CS2)c1
* CO[C@H]1C[C@@]2([C@H]3CS3)C=C[C@@H]1S2, activation energy 35.3 ± 0.8 kcal/mol   energy change -7.0 ± 0.8 kcal/mol
* C=C(OC)[C@]1([C@H]2CS2)C=CCS1, activation energy 61.0 ± 0.8 kcal/mol   energy change -5.5 ± 0.8 kcal/mol
* C=C(OC)[C@H]1C=C[C@H]([C@H]2CS2)S1, activation energy 62.0 ± 0.8 kcal/mol   energy change -5.5 ± 0.8 kcal/mol

# C=CN(C)C.ClCC1CS1
* C[C@H](N(C)C)[C@]1(CCl)CS1, activation energy 55.6 ± 0.7 kcal/mol   energy change -20.2 ± 0.7 kcal/mol
* C[C@H]([C@H]1S[C@H]1CCl)N(C)C, activation energy 55.7 ± 0.7 kcal/mol   energy change -19.6 ± 0.7 kcal/mol
* C[C@H]([C@@H](Cl)[C@@H]1CS1)N(C)C, activation energy 58.5 ± 0.7 kcal/mol   energy change -20.0 ± 0.7 kcal/mol
* C[C@H]([C@H](Cl)[C@H]1CS1)N(C)C, activation energy 60.1 ± 0.7 kcal/mol   energy change -18.0 ± 0.7 kcal/mol
* CN(C)CC[C@H]1S[C@H]1CCl, activation energy 92.3 ± 0.7 kcal/mol   energy change -20.4 ± 0.7 kcal/mol

# C=CC=C.Fc1ccc(C2CS2)cc1
* C/C=C\CC1(c2ccc(F)cc2)CS1, activation energy 49.5 ± 2.2 kcal/mol   energy change -24.1 ± 1.0 kcal/mol
* Fc1ccc(C2CCC=CCS2)cc1, activation energy 55.8 ± 1.0 kcal/mol   energy change -34.3 ± 1.0 kcal/mol

# C=C(CO)NC.Oc1cnsc1
* C/[NH+]=C(\C)CO.[O-]c1cnsc1, activation energy 13.8 ± 0.8 kcal/mol   energy change 5.2 ± 0.9 kcal/mol
* CN[C@H](CO)C[C@H]1SN=CC1=O, activation energy 40.3 ± 2.2 kcal/mol   energy change -11.8 ± 0.8 kcal/mol
* CN[C@]1(CO)CN2C=C(O)[C@@H]1S2, activation energy 49.4 ± 0.8 kcal/mol   energy change 17.6 ± 0.8 kcal/mol
* C/N=C(/CO)CN1CC(O)=CS1, activation energy 60.5 ± 0.9 kcal/mol   energy change 11.1 ± 0.8 kcal/mol

# NC1CS1.c1cc[nH]c1
* NC(S)Cc1ccc[nH]1, activation energy 54.2 ± 2.1 kcal/mol   energy change -24.9 ± 0.6 kcal/mol
* N[C@]1([C@H]2C=CCN2)CS1, activation energy 64.8 ± 0.7 kcal/mol   energy change 1.2 ± 0.6 kcal/mol

# CC#CC(N=O)NN
* CC#C/C(=N/O)NN, activation energy 43.0 ± 0.6 kcal/mol   energy change -19.7 ± 0.6 kcal/mol
* C=C=C1C(NN)N1O, activation energy 53.0 ± 0.6 kcal/mol   energy change 19.4 ± 0.6 kcal/mol
* CC#C/C(=N\O)NN, activation energy 63.6 ± 0.6 kcal/mol   energy change -22.2 ± 0.6 kcal/mol

# CC[C@H]1CC(=O)[C@@H](N)O1
* CCC(O)CC(=O)C=N, activation energy 60.5 ± 0.6 kcal/mol   energy change 8.4 ± 0.6 kcal/mol
* C/C=C/CC(=O)C(N)O, activation energy 68.6 ± 0.7 kcal/mol   energy change 7.2 ± 0.6 kcal/mol
* CCCCC(=O)C(N)=O, activation energy 76.8 ± 0.6 kcal/mol   energy change -18.4 ± 0.6 kcal/mol
* CCC(C[C]O)OC=N, activation energy 78.8 ± 0.6 kcal/mol   energy change 59.1 ± 0.6 kcal/mol
* CCC1CC(O)=C(N)O1, activation energy 80.6 ± 0.6 kcal/mol   energy change 9.8 ± 0.6 kcal/mol
* CC/C=C/C=O.NC=O, activation energy 82.3 ± 0.6 kcal/mol   energy change 10.3 ± 0.6 kcal/mol

# BO.N#Cc1ccc(C2CS2)cc1
* N#CC1=CC[C@](BO)([C@@H]2CS2)C=C1, activation energy 38.6 ± 1.0 kcal/mol   energy change 2.7 ± 0.9 kcal/mol
* N#CC1=C[C@H](BO)C([C@@H]2CS2)=CC1, activation energy 46.1 ± 0.9 kcal/mol   energy change -2.8 ± 0.9 kcal/mol
* BOC(=N)c1ccc(C2CS2)cc1, activation energy 53.1 ± 0.9 kcal/mol   energy change -3.7 ± 0.9 kcal/mol
* BO[C@H]1C=C(C#N)C=C[C@@H]1[C@H]1CS1, activation energy 70.8 ± 0.9 kcal/mol   energy change 22.6 ± 0.9 kcal/mol